Computed reactions, easiest found (electronic energies, gas phase; relative to separate molecules; products apart, ions in contact; closed-shell steps only; machine-learned potential)

Reactions of C/C(=C\Br)NN.NCOC(N)=O

| product | barrier (kcal/mol) | reaction energy (kcal/mol) |
|---|---|---|
| C/C(CBr)=[NH+]/N.N=C([O-])OCN | 32.2 ± 0.8 | +28.0 ± 0.8 |
| C/C(CBr)=[NH+]/[NH-].NCOC(N)=O | 39.4 ± 0.8 | +10.0 ± 0.8 |
| C/C(=C\Br)NNC(N)=O.NCO | 48.0 ± 0.8 | +3.5 ± 0.8 |


Reactions of O=C1C=NOC1

| product | barrier (kcal/mol) | reaction energy (kcal/mol) |
|---|---|---|
| C#N.C=O.[C-]#[O+] | 41.6 ± 0.4 | -4.9 ± 0.5 |
| N=CC(=O)C=O | 55.0 ± 2.1 | -16.4 ± 0.5 |
| O=N/C=C1\CO1 | 68.6 ± 0.4 | +54.3 ± 0.4 |
| Oc1cnoc1 | 72.3 ± 0.4 | -3.7 ± 0.4 |
| C=O.N=C=C=O | 73.7 ± 0.4 | +36.3 ± 0.4 |
| OC1=C=NOC1 | 82.0 ± 0.4 | +60.1 ± 0.4 |


Reactions of B/C(C(=C)C)=C(\N)O

| product | barrier (kcal/mol) | reaction energy (kcal/mol) |
|---|---|---|
| B/C(C(=C)C)=C(\[NH3+])[O-] | 34.8 ± 0.6 | +11.3 ± 0.6 |
| BC(C(=C)C)C(N)=O | 45.4 ± 0.6 | -8.7 ± 0.6 |
| BC(=C=C)C(N)=O.C | 57.1 ± 0.6 | +15.3 ± 0.6 |
| BC(=C=N)C(=C)C.O | 58.9 ± 0.6 | +19.9 ± 0.6 |
| B/C(C#C)=C(\N)O.C | 117.7 ± 0.6 | +21.3 ± 0.6 |